Isomers, calculated energies in eV (gas phase, no zero-point energy; best shapes found)

isomer,energy
COC(=O)C1=CCCC1CO,0.00
COC(=O)[C@]12CCC[C@H]1CO2,0.46 ± 0.02
CO/C(O)=C1/[C@H]2CC[C@@H]1OC2,1.41 ± 0.02

isomer,energy
FC1(F)O[C@H]2CC[C@@H]1[C@]2(F)Cl,0.00
FC(F)(F)OC1CCC=C1Cl,0.12 ± 0.03
C=C/C(Cl)=C(\C)OC(F)(F)F,0.86 ± 0.03

isomer,energy
C=C[C@H](C)[C@H]1CCC=C1Br,0.00
BrC1=CCCC1C1CCC1,0.17 ± 0.03
C1CC([C@H]2CC[C-]3[Br+][C@@H]32)C1,3.02 ± 0.03

isomer,energy
N/N=C/C(N)=C\O,0.00
N/N=C\C(N)C=O,0.13 ± 0.02
N=NC/C(N)=C\O,0.51 ± 0.02
NN1CC1(N)C=O,0.78 ± 0.02

isomer,energy
CSC(=O)C(C)(C)F,0.00
COC(=S)C(C)(C)F,0.70 ± 0.02
COC(C)(C)C(F)=S,1.23 ± 0.02
CO/C(SC)=C(/C)F,1.59 ± 0.02

isomer,energy
CSC1(N)C=CCC1,0.00
CC/C=C\C(=N)SC,0.29 ± 0.02
C=CCCC(=N)SC,0.35 ± 0.02
CS[C@]12CCC[C@H]1N2,0.38 ± 0.02

isomer,energy
C[C@H]1C[C@]2(N)CCN1N2,0.00
C[C@H]1C[C@@]2(N)CCN1N2,0.06 ± 0.03
CC1C=C(N)CCN1N,0.22 ± 0.03
C/C=C/C(N)CCN=N,0.96 ± 0.03
CC1C=C([NH3+])[CH-]CN1N,3.09 ± 0.03

isomer,energy
C=C(C)COB(C)OC,0.00
CCC(=O)COB(C)C,0.52 ± 0.03
COC1(C)COB(C)C1,0.77 ± 0.03
C=C(COB(C)C)OC,1.43 ± 0.03

isomer,energy
O=C1COCC1Cl,0.00
C=C(Cl)C(O)C=O,0.29 ± 0.02
OC1=C(Cl)COC1,0.34 ± 0.02
COCC(Cl)=C=O,1.13 ± 0.02
O[C@H]1[C@H]2OC[C@@]12Cl,1.97 ± 0.02

isomer,energy
C/C=C(\C)C(C)C,0.00
CCC(C)=C(C)C,0.00
C=C(CC)C(C)C,0.05 ± 0.01
CC(C)C1(C)CC1,0.27 ± 0.01
C[C@H]1[C@@H](C)C1(C)C,0.30 ± 0.01